Calculated reaction path (gas phase, no zero-point energy; ±2 kJ/mol)

C#CC(O)SC → C=C=CO.C=S

12
reactant, positions in Å
C 1.371 0.482 1.780
C 1.051 0.626 0.627
C 0.591 0.801 -0.750
O -0.447 1.752 -0.828
S 0.192 -0.801 -1.515
C -0.999 -1.431 -0.322
H 1.678 0.363 2.789
H 1.402 1.184 -1.367
H -1.051 1.596 -0.098
H -1.885 -0.801 -0.280
H -1.294 -2.416 -0.674
H -0.546 -1.521 0.663

12
transition state, 169 kJ/mol above the reactant
C 0.237 0.283 1.521
C 0.542 1.036 0.546
C 0.637 1.152 -0.820
O -0.154 1.987 -1.548
S -0.087 -0.944 -1.410
C -0.473 -1.778 -0.005
H 0.296 0.308 2.593
H 1.613 1.058 -1.275
H -1.035 1.991 -1.160
H -0.190 -0.788 1.009
H -1.520 -1.910 0.244
H 0.196 -2.562 0.333

12
product, 76 kJ/mol relative to the reactant
C 1.099 -0.156 1.656
C 0.874 0.714 0.703
C 0.677 1.597 -0.248
O 0.357 1.338 -1.550
S -0.631 -1.809 -1.800
C -1.672 -1.375 -0.650
H 0.302 -0.520 2.292
H 0.756 2.658 -0.051
H 0.278 0.380 -1.676
H 2.094 -0.543 1.840
H -1.653 -0.384 -0.209
H -2.422 -2.066 -0.278

Changing bonds at start, saddle and product (Å; atoms numbered as listed): C3–S5 1.82, 2.29, 3.97; C6–H10 1.09, 1.44, 4.59; C1–H10 4.06, 1.26, 1.08


CC/C(Cl)=C(/Cl)CC → CC=C=C(Cl)CC.Cl (loss of hydrogen chloride)

18
reactant, positions in Å
C -0.490 1.559 -1.769
C 0.623 0.539 -1.540
C 0.088 -0.792 -1.102
Cl -0.651 -1.687 -2.387
C 0.108 -1.279 0.145
Cl -0.589 -2.824 0.501
C 0.664 -0.587 1.354
C -0.431 -0.154 2.328
H -1.204 1.190 -2.503
H -0.079 2.499 -2.133
H -1.025 1.754 -0.841
H 1.326 0.914 -0.799
H 1.184 0.388 -2.463
H 1.245 0.279 1.045
H 1.348 -1.274 1.854
H -1.016 -1.012 2.655
H -1.108 0.558 1.856
H 0.007 0.316 3.206

18
transition state, 311 kJ/mol above the reactant
C 0.027 1.824 -1.770
C 0.901 0.600 -1.553
C 0.454 -0.418 -0.742
Cl -0.162 -1.713 -2.921
C 0.121 -1.178 0.268
Cl -0.513 -2.756 0.198
C 0.316 -0.584 1.649
C -1.008 -0.392 2.377
H -1.005 1.519 -1.925
H 0.362 2.364 -2.652
H 0.072 2.498 -0.916
H 1.979 0.736 -1.568
H 0.657 -0.196 -2.480
H 0.839 0.367 1.551
H 0.968 -1.263 2.201
H -1.533 -1.337 2.489
H -1.652 0.296 1.831
H -0.828 0.020 3.369

18
product, 106 kJ/mol relative to the reactant
C 0.123 1.891 -2.047
C 1.079 0.964 -1.359
C 0.736 0.112 -0.426
Cl -0.456 -1.508 -3.673
C 0.382 -0.744 0.491
Cl -0.140 -2.351 -0.019
C 0.351 -0.521 1.973
C -1.061 -0.553 2.550
H -0.881 1.792 -1.643
H 0.090 1.664 -3.112
H 0.448 2.926 -1.937
H 2.118 0.995 -1.669
H -0.328 -1.765 -2.424
H 0.817 0.446 2.162
H 0.968 -1.283 2.453
H -1.538 -1.512 2.360
H -1.675 0.228 2.103
H -1.033 -0.394 3.626

Bond lengths, start to saddle to product (Å; atoms in order): C2–H13 1.09, 1.25, 3.25; C3–Cl4 1.73, 2.61, 3.82; Cl4–H13 2.77, 1.78, 1.28